Calculated relative energies of isomers, eV (gas phase, electronic energies; best shapes found; from a machine-learned potential, ±0.03 eV)

CC/C=C\C(=N/C)OC < CC/C=C/C(=N/C)OC < CC/C=C\C(=N\C)OC < CCC1C=C(OC)N1C
0.00, 0.14, 0.19, 0.84

---

C/C=C(\C)C1=NCC1 < C=C/C(C)=C(\C)N=C < C=NC(=C)/C(C)=C/C < C=NC1=C(C)C(C)C1
0.00, 0.01, 0.05, 0.22

---

C=C(O)C(F)C(=O)CC=O < CC(=O)[C@H](F)C(=O)[C@@H]1CO1 < C=C(O)[C@H](F)C(=O)[C@@H]1CO1 < C=C(O)/C(F)=C(\O)C1CO1 < O=C1C[C@@](O)([C@@H]2CO2)[C@H]1F < OC1=C(F)[C@H]([C@@H]2CO2)OC1
0.00, 0.57, 0.97, 1.16, 1.19, 1.36

---

C/C=C(\C(=O)O)S(C)=O < C=CC(C(=O)O)S(C)=O < C[S+]1OCC/C1=C(/[O-])O < C=CC(C(=O)O)[S+]([CH2-])O < C=CC1[S+]([CH2-])OC1(O)O
0.00, 0.10, 0.84, 1.50, 1.82